Isomers, calculated energies in kcal/mol (gas phase, no zero-point energy; best shapes found; machine-learned potential, ±0.6 kcal/mol)

Nc1ccc(/C=C\Cl)cc1  0.0
N=C1C=CC(/C=C\Cl)C=C1  28.0
N=C1C=CC(/C=C\Cl)=CC1  28.3
NC1C=CC(=C=CCl)C=C1  47.4

---

C[C@H]1COC=C[C@@H]1C#N  0.0
C=C(C)C(C#N)CC=O  5.6
C=C(C)C(C#N)/C=C\O  12.8
C/C=C\OC/C=C/C#N  22.5
C[C@H]1COC=C[C@@]12C=N2  39.5
C/C=C\O/C=C\C=C=N  43.3
C=CCO/C=C\C=C=N  48.0

---

CC(=O)c1ccc(C=O)cc1  0.0
O=CCc1ccc(C=O)cc1  8.2
O=Cc1ccc(C2CO2)cc1  28.9
O=CC12C=CC(=COC1)C=C2  96.2

---

C/C=C/C(=O)N=C=O  0.0
C/C=C\C(=O)N=C=O  1.9
O=C/N=C1/C=CCO1  17.0
C=C=CC(=O)/N=C\O  30.8
C=CC(=C=O)/N=C\O  41.4
C=CC1C(=O)N1C=O  46.4